Calculated reaction path (gas phase, electronic energies; ±0.6 kcal/mol)

CCC(=S)P1CNCN1 → C=NP(CN)C(=S)CC

Reactant (Å):
C -1.7 -1.2 -2.1
C -0.8 -1.6 -0.9
C 0.5 -0.8 -0.9
S 1.9 -1.6 -1.4
P 0.5 1.0 -0.6
C 1.9 1.1 0.6
N 1.2 1.6 1.8
C -0.1 0.9 1.9
N -0.7 1.1 0.6
H -1.9 -0.1 -2.1
H -1.2 -1.5 -3.0
H -2.6 -1.7 -2.0
H -1.3 -1.3 0.0
H -0.6 -2.6 -0.9
H 2.4 0.1 0.7
H 2.7 1.9 0.3
H 1.8 1.4 2.6
H 0.0 -0.1 2.0
H -0.7 1.4 2.7
H -1.1 2.1 0.5

Transition state (Å), 53.7 kcal/mol above it:
C -1.7 -1.3 -2.1
C -0.9 -1.6 -0.8
C 0.4 -0.9 -0.8
S 1.8 -1.6 -1.2
P 0.3 1.0 -0.7
C 1.8 1.2 0.5
N 1.1 1.7 1.7
C -0.1 0.7 1.8
N -0.8 1.3 0.6
H -1.9 -0.2 -2.1
H -1.2 -1.5 -3.0
H -2.6 -1.8 -2.0
H -1.4 -1.3 0.1
H -0.7 -2.7 -0.8
H 2.4 0.3 0.6
H 2.5 2.0 0.1
H 1.6 1.9 2.5
H 0.2 -0.3 1.7
H -0.7 1.0 2.7
H 0.2 2.3 1.1

Product (Å), at 16.9 kcal/mol:
C -1.0 -2.0 -2.0
C -0.9 -1.5 -0.6
C 0.3 -0.7 -0.4
S 1.8 -1.3 -0.4
P -0.0 1.1 -0.6
C 1.5 1.9 0.1
N 1.8 1.5 1.5
C -1.4 0.8 1.7
N -1.1 1.6 0.7
H -1.1 -1.2 -2.7
H -0.1 -2.6 -2.3
H -1.9 -2.7 -2.1
H -1.8 -1.0 -0.3
H -0.8 -2.4 0.1
H 2.3 1.8 -0.6
H 1.2 3.0 0.1
H 2.3 0.6 1.4
H -1.0 -0.2 1.8
H -2.0 1.2 2.5
H 2.4 2.2 1.9

Bond lengths, start to saddle to product (Å; atoms in order): N7–C8 1.46, 1.51, 3.25; N9–H20 1.01, 1.47, 3.79; N7–H20 2.71, 1.25, 1.01